Computed reactions, easiest found (gas phase, no zero-point energy; relative to separate molecules; ±0.018 eV)

O.OCC1CS1
1. OCC(S)CO; barrier 2.05 eV, energy change -0.43 eV